Calculated reactions (gas phase, electronic energies; reactants and products apart; closed-shell steps only; machine-learned potential)

reactant: CC1[C:1]2=[C:2]1NC2.SCC(Cl)C=[NH:3]
product: C[C@H]1/[C:1](=[NH+:3]\[CH-][C@@H](Cl)CS)CN[C:2]1
bonds: broken C1–C2; formed C1–N3
reaction energy: -55.8 ± 0.8 kcal/mol
barrier: 11.0 ± 0.8 kcal/mol

reactant: CC(PC[C:1](N)([NH2:2])[OH:3])=C(N)N
product: CC(PC[C:1](N)=[NH:2])=C(N)N.[OH2:3]
bonds: broken C1–O3, N2–H4; formed O3–H4
reaction energy: 7.4 ± 0.8 kcal/mol
barrier: 35.7 ± 0.8 kcal/mol

reactant: CC(PC[C:1](O)([NH2:2])[NH2:3])=C(N)N
product: CC(PC[C:1](O)=[NH:2])=C(N)N.[NH3:3]
bonds: broken C1–N3, N2–H4; formed N3–H4
reaction energy: 7.7 ± 0.8 kcal/mol
barrier: 53.1 ± 0.8 kcal/mol

reactant: CC(PCC(N)(N)O)=C([NH2:1])[NH2:2]
product: C/C(PCC(N)(N)O)=C(\[NH-:1])[NH3+:2]
bonds: broken N1–H3; formed N2–H3
reaction energy: 40.3 ± 0.8 kcal/mol
barrier: 54.6 ± 0.8 kcal/mol

reactant: CC(P[CH2:1][C:2](N)(O)[NH2:3])=C(N)N
product: CC(P/[CH:1]=[C:2](\N)O)=C(N)N.[NH3:3]
bonds: broken C1–H4, C2–N3; formed N3–H4
reaction energy: 15.4 ± 0.8 kcal/mol
barrier: 72.9 ± 0.8 kcal/mol

reactant: NC(N)=[C:2]([CH3:1])[PH:3]CC(N)(N)O
product: NC(N)(O)C[PH2:3].NC(N)=[C:2]=[CH2:1]
bonds: broken C1–H4, C2–P3; formed P3–H4
reaction energy: 49.9 ± 0.8 kcal/mol
barrier: 98.3 ± 2.1 kcal/mol

reactant: CC1=[CH:1]CB1O.CC1C(=[CH2:2])N1C
product: CC1=[B-](O)C[C@@H:1]1[CH2:2]C1=[N+](C)[C@H]1C
bonds: formed C1–C2
reaction energy: 33.0 ± 2.2 kcal/mol
barrier: 34.1 ± 2.2 kcal/mol

reactant: CC[C:1](=[NH:2])[O:3]C/C=N/O
product: CC[C:1]#[N:2].O/N=C/C[OH:3]
bonds: broken C1–O3, N2–H4; formed O3–H4
reaction energy: 10.0 ± 0.6 kcal/mol
barrier: 63.6 ± 0.6 kcal/mol

reactant: CCC(=N)OC/[CH:1]=[N:2]/[OH:3]
product: CCC(=N)OC[C:1]#[N:2].[OH2:3]
bonds: broken C1–H4, N2–O3; formed O3–H4
reaction energy: -29.0 ± 0.6 kcal/mol
barrier: 64.7 ± 0.6 kcal/mol